Computed reactant, transition state and product (gas phase, electronic energies; ±0.6 kcal/mol)

CC[C@@](N)(F)[C@@H](C)NC → CCC(=N)C(C)NC.F (loss of hydrogen fluoride)

Start (Å)
C -2.237 0.466 -0.978
C -0.989 1.334 -0.962
C 0.310 0.547 -0.918
N 0.536 -0.108 -2.155
F 1.332 1.521 -0.684
C 0.409 -0.437 0.249
C 1.743 -1.184 0.250
N 0.128 0.287 1.480
C -0.055 -0.558 2.646
H -2.364 -0.045 -0.025
H -2.191 -0.280 -1.770
H -3.120 1.082 -1.142
H -0.950 1.963 -1.854
H -1.002 1.992 -0.098
H 1.453 -0.528 -2.196
H 0.447 0.541 -2.924
H -0.397 -1.161 0.112
H 2.574 -0.479 0.260
H 1.843 -1.837 -0.617
H 1.818 -1.817 1.131
H 0.867 0.960 1.642
H -0.312 0.065 3.501
H 0.814 -1.166 2.918
H -0.892 -1.234 2.465

Saddle point (Å), 36.1 kcal/mol above the start
C -2.424 0.445 -0.797
C -1.134 1.173 -1.149
C 0.104 0.357 -1.028
N 1.009 0.451 -1.942
F 2.016 1.476 0.060
C 0.270 -0.591 0.124
C 1.545 -1.422 0.066
N 0.084 0.224 1.312
C 0.023 -0.539 2.544
H -2.405 0.125 0.242
H -2.579 -0.424 -1.437
H -3.269 1.116 -0.932
H -1.180 1.603 -2.151
H -0.967 1.993 -0.446
H 1.956 0.254 -1.632
H 0.906 1.156 -2.656
H -0.594 -1.267 0.042
H 2.404 -0.761 0.187
H 1.620 -1.980 -0.870
H 1.541 -2.149 0.874
H 0.876 0.881 1.273
H -0.143 0.147 3.370
H 0.929 -1.116 2.764
H -0.818 -1.234 2.513

Product (Å), 3.7 kcal/mol from the start
C -2.427 0.333 -0.898
C -1.200 1.227 -1.047
C 0.104 0.484 -0.926
N 1.046 0.589 -1.783
F 3.495 -0.283 -2.166
C 0.276 -0.422 0.278
C 1.643 -1.082 0.354
N -0.101 0.342 1.467
C -0.404 -0.485 2.626
H -2.481 -0.083 0.105
H -2.410 -0.487 -1.616
H -3.334 0.911 -1.069
H -1.215 1.736 -2.011
H -1.225 1.988 -0.266
H 2.605 0.000 -1.983
H 0.782 1.217 -2.538
H -0.485 -1.204 0.171
H 2.431 -0.335 0.437
H 1.851 -1.680 -0.531
H 1.688 -1.737 1.223
H 0.653 0.979 1.694
H -0.635 0.159 3.472
H 0.401 -1.165 2.922
H -1.291 -1.083 2.412

Changing bonds at start, saddle and product (Å; atoms numbered as listed): C3-F5 1.43, 2.47, 3.69; N4-H15 1.01, 1.02, 1.68; F5-H15 2.55, 2.09, 0.95